Computed reactions and their energies (electronic energies, gas phase; products in contact; ±0.6 kcal/mol)

C=CC#[N+]C(C)(C)C

| product | reaction energy (kcal/mol) | kind |
|---|---|---|
| C=CC#[N+]CC(C)C | +5.7 |  |
| C=CC=[N+]=C(C)CC | -1.7 |  |
| C#C.C#[N+]C(C)(C)C | +47.2 | loss of acetylene |
| C=CC1=[N+](C)C1(C)C | +22.6 |  |
| C.C=C=C=[N+]=C(C)C | +45.1 | loss of methane |